Calculated relative energies of isomers, kJ/mol (gas phase, electronic energies; best shapes found; machine-learned potential)

| isomer | energy |
|---|---|
| CCCCOCC(N)=O | 0 |
| CCCCO/C=C(\N)O | 108 ± 3 |
| CCCCO/C=C(\[NH3+])[O-] | 197 ± 3 |

---

| isomer | energy |
|---|---|
| O=C(Cl)/C(F)=N/Cl | 0 |
| FC1=NOC1(Cl)Cl | 166 ± 2 |
| FC1=C(Cl)ON1Cl | 321 ± 2 |

---

| isomer | energy |
|---|---|
| C[C@H]1CC[C@@H](C)C(=O)C(=O)N1 | 0 |
| C/C=C(\O)C(=O)/N=C(\C)CC | 65 ± 3 |
| C=CC(C)NC(=O)/C(O)=C/C | 71 ± 3 |

---

| isomer | energy |
|---|---|
| C=C1ON=CNC1(C)OC | 0 |
| C=C(OC)C(=C)O/N=C\N | 33 ± 3 |
| CO[C@]1(C)N2C=NO[C@@]21C | 46 ± 3 |

---

| isomer | energy |
|---|---|
| OCC(N=S)C1=CN1 | 0 |
| SN1OCC1C1=CN1 | 133 ± 9 |
| [O-]CC(N=[SH+])C1=CN1 | 218 ± 9 |

---

| isomer | energy |
|---|---|
| C[C@H]1N[C@H](F)C=C1CN | 0 |
| NCC1=C[C@H](F)C[C@H]1N | 7 ± 3 |
| C[C@H](N)C#C[C@@H](F)CN | 136 ± 3 |
| CC(N)C(=C=CF)CN | 150 ± 3 |